[R]C1=CC1 with hydrogen fluoride (addition): calculated barriers for 16 substituents R (gas phase, no zero-point energy; relative to separate molecules; lowest routes found)

R = fluoro: F.FC1=CC1 → F[C@H]1C[C@@H]1F

barrier, kcal/mol
F.FC(F)C1=CC1 → FC(F)[C@H]1C[C@@H]1F: 43.2 ± 0.5
C1=C(Cc2ccccc2)C1.F → F[C@H]1C[C@@H]1Cc1ccccc1: 44.2 ± 0.8
F.N#CCC1=CC1 → N#CC[C@H]1C[C@@H]1F: 44.4 ± 0.5
F.FCC1=CC1 → FC[C@H]1C[C@@H]1F: 44.5 ± 0.4
CC(C)(C)C1=CC1.F → CC(C)(C)[C@H]1C[C@@H]1F: 44.6 ± 0.6
C1=C(C2CCC2)C1.F → F[C@H]1C[C@@H]1C1CCC1: 45.0 ± 0.6
C=CCC1=CC1.F → C=CC[C@H]1C[C@@H]1F: 45.0 ± 0.5
C1=C(C2CO2)C1.F → F[C@H]1C[C@@H]1[C@H]1CO1: 45.2 ± 0.5
F.NCC1=CC1 → NC[C@H]1C[C@@H]1F: 45.2 ± 0.4
CC1=CC1.F → C[C@H]1C[C@@H]1F: 45.3 ± 0.3
BrC1=CC1.F → F[C@H]1C[C@@H]1Br: 45.8 ± 0.4
F.SC1=CC1 → F[C@H]1C[C@@H]1S: 46.3 ± 0.3
F.Fc1ccc(C2=CC2)cc1 → Fc1ccc([C@H]2C[C@@H]2F)cc1: 46.8 ± 0.8
COc1ccc(C2=CC2)cc1.F → COc1ccc([C@H]2C[C@@H]2F)cc1: 47.0 ± 0.8
F.FC1=CC1 → F[C@H]1C[C@@H]1F: 48.9 ± 0.4
F.OC1=CC1 → O[C@H]1C[C@@H]1F: 50.2 ± 0.4